Calculated reaction path (gas phase, electronic energies; machine-learned potential, ±0.019 eV)

CC1(N)OC=C1C1=C(Br)N1 → C/C(N)=C(\C=O)C1=C(Br)N1 (ring opening)

17
reactant, positions in Å
C 1.370 -0.326 -1.384
C 0.767 -0.692 -0.056
N 0.219 -1.975 -0.046
O 1.854 -0.445 1.024
C 1.023 0.509 1.522
C -0.019 0.383 0.675
C -1.268 0.984 0.453
C -2.282 1.762 0.605
Br -3.201 3.058 1.514
N -2.614 0.570 -0.198
H 1.854 0.644 -1.321
H 0.589 -0.295 -2.141
H 2.110 -1.072 -1.674
H -0.176 -2.230 0.846
H 0.856 -2.682 -0.379
H 1.305 1.125 2.361
H -2.577 0.847 -1.181

17
transition state, 0.17 eV above the reactant
C 1.546 -0.388 -1.382
C 0.675 -0.635 -0.193
N 0.082 -1.816 -0.124
O 2.003 -0.262 1.172
C 1.122 0.650 1.442
C 0.071 0.489 0.582
C -1.228 0.992 0.444
C -2.304 1.674 0.676
Br -3.251 2.699 1.875
N -2.553 0.366 0.007
H 2.146 0.500 -1.226
H 0.905 -0.243 -2.254
H 2.202 -1.238 -1.565
H -0.626 -1.973 0.573
H 0.425 -2.602 -0.647
H 1.285 1.389 2.221
H -2.692 0.565 -0.982

17
product, -1.33 eV relative to the reactant
C 1.817 -1.008 -1.022
C 0.496 -0.670 -0.413
N -0.492 -1.551 -0.644
O 2.452 1.435 0.526
C 1.260 1.435 0.774
C 0.261 0.456 0.356
C -1.075 0.691 0.800
C -2.128 1.013 1.458
Br -2.999 1.779 2.872
N -2.497 0.286 0.236
H 2.590 -0.331 -0.681
H 1.737 -0.941 -2.108
H 2.085 -2.033 -0.767
H -1.444 -1.321 -0.376
H -0.336 -2.293 -1.300
H 0.829 2.247 1.387
H -2.751 0.974 -0.478

Changing bonds at start, saddle and product (Å; atoms numbered as listed): C2–O4 1.55, 1.94, 3.02


C=CCC(C)CC → C=CC.C=CCC (loss of propene)

21
reactant, positions in Å
C 1.044 1.168 0.448
C -0.031 0.121 0.719
C 0.430 -1.287 0.346
C 1.488 -1.848 1.286
C -1.346 0.495 0.015
C -1.286 0.415 -1.478
C -1.400 1.461 -2.296
H 0.705 2.155 0.763
H 1.966 0.946 0.983
H 1.270 1.218 -0.617
H -0.243 0.121 1.794
H -0.436 -1.955 0.348
H 0.814 -1.282 -0.678
H 1.108 -1.893 2.307
H 2.388 -1.234 1.293
H 1.779 -2.855 0.993
H -2.128 -0.179 0.375
H -1.634 1.506 0.308
H -1.145 -0.570 -1.912
H -1.356 1.348 -3.368
H -1.545 2.461 -1.907

21
transition state, 2.56 eV above the reactant
C 0.902 1.133 0.211
C 0.052 0.148 0.744
C 0.432 -1.302 0.562
C 1.548 -1.723 1.514
C -1.785 0.274 -0.206
C -1.399 0.359 -1.532
C -0.707 1.521 -1.942
H 0.939 2.109 0.677
H 1.828 0.811 -0.253
H 0.268 1.446 -1.074
H -0.443 0.379 1.680
H -0.435 -1.945 0.718
H 0.753 -1.454 -0.471
H 1.246 -1.576 2.550
H 2.446 -1.131 1.344
H 1.802 -2.775 1.382
H -2.261 -0.622 0.168
H -2.077 1.190 0.295
H -1.260 -0.558 -2.092
H -0.298 1.552 -2.945
H -1.110 2.473 -1.611

21
product, 0.92 eV relative to the reactant
C 1.713 1.824 0.485
C 1.075 0.780 1.014
C 1.216 -0.630 0.538
C 1.759 -1.554 1.625
C -2.865 -0.320 -0.405
C -1.995 -0.382 -1.411
C -1.241 0.788 -1.953
H 1.579 2.826 0.867
H 2.386 1.699 -0.354
H -0.165 0.645 -1.842
H 0.406 0.941 1.853
H 0.237 -0.995 0.216
H 1.871 -0.652 -0.335
H 1.115 -1.537 2.504
H 2.756 -1.242 1.936
H 1.817 -2.583 1.272
H -3.383 -1.200 -0.052
H -3.082 0.618 0.090
H -1.806 -1.342 -1.881
H -1.442 0.921 -3.017
H -1.513 1.704 -1.431

Bond lengths, start to saddle to product (Å; atoms in order): C1–H10 1.09, 1.47, 3.21; C2–C5 1.54, 2.07, 4.33; C7–H10 3.16, 1.31, 1.09


N[C@]12CN1[C@@H]2O → N[C]C/N=C\O

12
reactant, positions in Å
N -1.674 0.303 0.636
C -0.423 -0.030 0.110
C -0.006 -0.152 -1.285
N 0.689 0.879 -0.462
C 0.909 -0.009 0.692
O 1.804 -1.072 0.671
H -1.593 0.876 1.462
H -2.249 0.780 -0.044
H 0.555 -1.011 -1.640
H -0.658 0.279 -2.035
H 1.063 0.552 1.605
H 1.480 -1.748 0.074

12
transition state, 1.11 eV above the reactant
N -1.775 0.264 0.496
C -0.629 -0.372 0.217
C -0.070 -0.184 -1.168
N 0.698 0.822 -0.453
C 1.208 0.233 0.618
O 1.934 -0.919 0.705
H -2.056 0.346 1.455
H -2.184 0.928 -0.144
H 0.466 -1.035 -1.594
H -0.722 0.266 -1.917
H 1.473 0.874 1.452
H 1.555 -1.576 0.116

12
product, -0.26 eV relative to the reactant
N -1.999 -0.645 -0.043
C -0.711 -0.638 0.131
C -0.006 0.254 -0.853
N 1.142 1.005 -0.377
C 1.813 0.604 0.625
O 1.628 -0.461 1.415
H -2.586 -1.235 0.523
H -2.473 -0.077 -0.742
H 0.340 -0.432 -1.639
H -0.690 0.961 -1.343
H 2.680 1.180 0.926
H 0.759 -0.869 1.161

Changing bonds at start, saddle and product (Å; atoms numbered as listed): C2–N4 1.55, 1.91, 2.53; C2–C5 1.45, 1.98, 2.86